Easiest reactions found, calculated (gas phase, no zero-point energy; products apart; closed-shell steps only; machine-learned potential)

reactant: O=[N+]([O-])CPCCO
product: C=PCCO.O=NO
barrier: 2.04 ± 0.02 eV
reaction energy: +0.78 ± 0.02 eV

reactant: O=[N+]([O-])CPCCO
product: C=[N+]([O-])OPCCO
barrier: 2.29 ± 0.03 eV
reaction energy: +0.42 ± 0.02 eV

reactant: O=[N+]([O-])CPCCO
product: O=NC[PH](=O)CCO
barrier: 2.57 ± 0.09 eV
reaction energy: -1.41 ± 0.02 eV

reactant: O=[N+]([O-])CPCCO
product: O=NOCPCCO
barrier: 2.72 ± 0.02 eV
reaction energy: +0.17 ± 0.02 eV


reactant: Cc1ccc(CP)cc1
product: C[C@@H]1C=C[C@@]2(C=C1)CP2
barrier: 2.67 ± 0.03 eV
reaction energy: +1.30 ± 0.03 eV

reactant: Cc1ccc(CP)cc1
product: CC1=CCC2(C=C1)CP2
barrier: 2.69 ± 0.09 eV
reaction energy: +1.22 ± 0.03 eV

reactant: Cc1ccc(CP)cc1
product: CC1=CC2PCC2=CC1
barrier: 3.59 ± 0.03 eV
reaction energy: +1.29 ± 0.03 eV